Lowest calculated barriers found (gas phase, no zero-point energy; reactants and products apart; closed-shell steps only; machine-learned potential)

reactant: C[C@]1(O)C[C@@]1(O)N=O
product: CC1(O)CC(O)=[N+]1[O-]
barrier: 42 ± 2 kJ/mol
reaction energy: -73 ± 2 kJ/mol

reactant: C[C@]1(O)C[C@@]1(O)N=O
product: CC1(O)CON=C1O
barrier: 129 ± 9 kJ/mol
reaction energy: -137 ± 2 kJ/mol

reactant: S=C1CC=N1.[NH2+]=C1[BH-]=CCC1
product: [NH2+]=C1B[C@H]([C@H]2CC([S-])=N2)CC1
barrier: 32 ± 3 kJ/mol
reaction energy: -2 ± 9 kJ/mol

reactant: S=C1CC=N1.[NH2+]=C1[BH-]=CCC1
product: N=CCC(=S)/[NH+]=C1\[BH-]=CCC1
barrier: 216 ± 3 kJ/mol
reaction energy: -143 ± 3 kJ/mol

reactant: CN1C[C@H]2OC=CO[C@H]21
product: CN1C=CC1.O=CC=O
barrier: 195 ± 3 kJ/mol
reaction energy: 109 ± 3 kJ/mol

reactant: CN1C[C@H]2OC=CO[C@H]21
product: CN1C=COC(C=O)C1
barrier: 270 ± 3 kJ/mol
reaction energy: -77 ± 3 kJ/mol

reactant: CN1C[C@H]2OC=CO[C@H]21
product: CN1C=C(OCC=O)C1
barrier: 298 ± 3 kJ/mol
reaction energy: 68 ± 3 kJ/mol

reactant: CN1C[C@H]2OC=CO[C@H]21
product: C=COC1CN(C)C1=O
barrier: 355 ± 3 kJ/mol
reaction energy: -76 ± 3 kJ/mol

reactant: C=CNC(=O)O.COC(O)(O)Cl
product: C=CNC(O)(O)COC(O)(O)Cl
barrier: 358 ± 4 kJ/mol
reaction energy: 37 ± 4 kJ/mol

reactant: CC1(F)CC(=C=O)NO1
product: CC(=O)CC(=N)C(=O)F
barrier: 92 ± 3 kJ/mol
reaction energy: -233 ± 3 kJ/mol

reactant: CC1(F)CC(=C=O)NO1
product: C=C1CC(=C=O)NO1.F
barrier: 208 ± 3 kJ/mol
reaction energy: 113 ± 3 kJ/mol

reactant: CC1(F)CC(=C=O)NO1
product: CC1(F)CC(C=O)=NO1
barrier: 250 ± 3 kJ/mol
reaction energy: -97 ± 3 kJ/mol

reactant: N=C1CC(=O)C1(Br)CF
product: [NH+]#CC/C([O-])=C(/Br)CF
barrier: 203 ± 3 kJ/mol
reaction energy: 188 ± 3 kJ/mol

reactant: N=C1CC(=O)C1(Br)CF
product: NC1=CC(=O)C1(Br)CF
barrier: 313 ± 3 kJ/mol
reaction energy: -46 ± 3 kJ/mol

reactant: N=C1CC(=O)C1(Br)CF
product: N=C1C=C(O)C1(Br)CF
barrier: 326 ± 3 kJ/mol
reaction energy: 22 ± 3 kJ/mol

reactant: N=C1CC(=O)C1(Br)CF
product: F.N=C1C=C(Br)C(=O)C1
barrier: 339 ± 3 kJ/mol
reaction energy: -74 ± 3 kJ/mol

reactant: N=C1CC(=O)C1(Br)CF
product: CC(=O)C(Br)(C#N)CF
barrier: 376 ± 3 kJ/mol
reaction energy: -71 ± 3 kJ/mol